Computed reactions, easiest found (gas phase, no zero-point energy; products apart; closed-shell steps only)

reaction, reaction energy, barrier (kcal/mol)
C=C(C)P(C(C)C)C(C)(C)S >> CC(C)=PC(C)C.CC(C)=S  19.4 ± 0.8  37.5 ± 0.8
C=C(C)P(C(C)C)C(C)(C)S >> C=C(C)S.CC(C)=PC(C)C  23.8 ± 0.8  57.9 ± 0.8
NO[C@@]12CC=N[C@@H]1NN2 >> N=C/N=C\CC(=N)ON  -29.6 ± 0.6  47.6 ± 2.1
NO[C@@]12CC=N[C@@H]1NN2 >> NNC1N=CC=C1ON  -6.3 ± 0.6  56.3 ± 0.6
NO[C@@]12CC=N[C@@H]1NN2 >> NC1N=CCC(=O)NN1  -65.9 ± 0.6  57.6 ± 2.1
NO[C@@]12CC=N[C@@H]1NN2 >> C1=NC2NN=C2C1.NO  32.9 ± 0.7  69.3 ± 0.7
NO[C@@]12CC=N[C@@H]1NN2 >> C1[C@H]2NO[C@@]13NN[C@H]3N2  19.2 ± 0.6  76.4 ± 0.8
C=C/C(=N\O)C(C)OC >> C/C=C(\N=O)C(C)OC  13.5 ± 0.6  39.0 ± 0.6
C=C/C(=N\O)C(C)OC >> C=C/C(=[NH+]\[O-])C(C)OC  8.4 ± 0.6  55.8 ± 0.6
C=C/C(=N\O)C(C)OC >> C=C/C(NO)=C(/C)OC  13.3 ± 0.6  69.6 ± 0.6
C=C/C(=N\O)C(C)OC >> C=C/C(=C/C)N=O.CO  32.8 ± 0.6  83.3 ± 0.6
CC(=S)/C(C)=C(/F)CN >> CC1=C(C)C(F)(CN)S1  -1.4 ± 0.6  23.5 ± 0.6
CC(=S)/C(C)=C(/F)CN >> C/C(S)=C(C)/C(F)=C/N  -0.1 ± 0.6  24.6 ± 0.6
CC(=S)/C(C)=C(/F)CN >> C=C(S)/C(C)=C(/F)CN  5.2 ± 0.6  57.7 ± 0.6
CC(=S)/C(C)=C(/F)CN >> CC1=C(F)CNSC1C  -4.4 ± 0.6  61.1 ± 0.7
CC(=S)/C(C)=C(/F)CN >> C/C(=C1/CS1)C(F)CN  9.8 ± 0.6  61.2 ± 0.7
CC(=S)/C(C)=C(/F)CN >> C=C(F)/C(C)=C(/C)SN  9.3 ± 0.6  67.4 ± 2.1